Loss of acetone: 6 computed examples (gas phase, electronic energies; products apart; closed-shell steps only; machine-learned potential)

(barrier, reaction energy; eV)
CC(C)(O)CC/C=C/F | CC(C)=O.CC/C=C/F | 3.80 ± 0.03 | +0.42 ± 0.03
CC(C)ON=O | CC(C)=O.N=O | 1.77 ± 0.02 | +0.39 ± 0.09
C=NOC(C)(C)O | CC(C)=O.CN=O | 2.23 ± 0.03 | +1.07 ± 0.02
CCC(=O)/C(=N\C)C(C)(C)O | CC(C)=O.CCC(O)=C=NC | 2.24 ± 0.03 | +1.61 ± 0.03
C=NOC(C)(C)O | C=[NH+][O-].CC(C)=O | 0.99 ± 0.02 | +0.99 ± 0.02
C=C=NCC(C)OC(=C)C | C=C=N/C=C\C.CC(C)=O | 2.11 ± 0.03 | +0.12 ± 0.03